Loss of chloromethane: 4 computed examples (gas phase, electronic energies; products apart; closed-shell steps only; ±0.7 kcal/mol)

barrier, reaction energy in kcal/mol
CNC(C)(S)CCl → CCl.CNC(C)=S: 73, 2
COC(C)(Cl)/C(N)=C(/C)CCl → CC(=O)/C(N)=C(/C)CCl.CCl: 66, 3
CCC(CO)P(C#CN)CCl → CCC(CO)P=C=C=N.CCl: 84, 23
CO[C@@](F)(Cl)[C@@H](C)O → CC(O)C(=O)F.CCl: 64, -3